Calculated reaction path (electronic energies, gas phase; machine-learned potential, ±3 kJ/mol)

CC#CC1=CC(=O)NC1=O.CC(=O)[O-] → CC(=O)OC(C)=C=C1C=C([O-])NC1=O (addition)

Start (Å)
O 3.87 1.32 -1.84
C 2.88 1.23 -2.53
N 2.83 1.41 -3.90
C 1.53 1.25 -4.39
O 1.21 1.36 -5.55
C 0.69 0.94 -3.21
C 1.46 0.92 -2.10
C 1.11 0.67 -0.77
C 0.80 0.46 0.39
C 0.40 0.23 1.76
H 3.62 1.64 -4.47
H -0.37 0.77 -3.28
H 0.63 -0.79 2.07
H -0.68 0.33 1.90
H 0.92 0.91 2.42
C -3.46 -2.32 3.32
C -2.30 -1.32 3.15
O -2.56 -0.27 2.50
O -1.20 -1.66 3.65
H -3.31 -2.94 4.20
H -3.49 -2.96 2.44
H -4.41 -1.79 3.38

Saddle point (Å), 38 kJ/mol above the start
O 3.44 0.23 -1.02
C 2.39 0.43 -1.59
N 2.20 0.34 -2.96
C 0.88 0.66 -3.32
O 0.48 0.64 -4.47
C 0.19 0.97 -2.08
C 1.05 0.83 -1.02
C 0.85 1.03 0.33
C 0.38 0.74 1.45
C 0.11 1.11 2.84
H 2.91 0.09 -3.61
H -0.86 1.23 -2.03
H 0.54 0.37 3.52
H -0.97 1.14 3.00
H 0.55 2.09 3.05
C -2.27 -2.36 0.85
C -1.68 -1.00 1.22
O -2.41 -0.01 1.24
O -0.43 -1.04 1.49
H -2.14 -3.06 1.68
H -1.72 -2.77 -0.01
H -3.32 -2.27 0.61

Product (Å), -6 kJ/mol from the start
O 3.10 -0.12 -1.08
C 2.22 0.37 -1.77
N 2.32 0.74 -3.07
C 1.10 1.32 -3.58
O 1.05 1.71 -4.74
C 0.18 1.29 -2.52
C 0.79 0.71 -1.37
C 0.37 0.45 -0.13
C 0.01 0.19 1.09
C 0.14 1.03 2.32
H 3.16 0.67 -3.61
H -0.84 1.64 -2.59
H 0.75 0.52 3.06
H -0.84 1.24 2.75
H 0.62 1.97 2.06
C -2.20 -2.66 1.87
C -1.81 -1.22 1.64
O -2.59 -0.30 1.68
O -0.51 -1.13 1.39
H -1.57 -3.10 2.63
H -2.05 -3.22 0.95
H -3.25 -2.71 2.17

Changing bonds at start, saddle and product (Å; atoms numbered as listed): C9–O19 4.37, 1.96, 1.45


C#CCCN=C=N → C=C=CC(=N)N=C ([3,3] sigmatropic shift)

Start (Å)
C -0.00 0.81 1.12
N 1.21 0.01 1.03
C 1.23 -1.20 0.89
N 1.38 -2.41 0.91
C -0.39 1.33 -0.27
C -0.76 0.25 -1.17
C -1.06 -0.67 -1.89
H 0.21 1.66 1.77
H -0.82 0.24 1.54
H 1.38 -2.88 0.01
H 0.44 1.89 -0.69
H -1.23 2.02 -0.16
H -1.34 -1.47 -2.53

Saddle point (Å), 157 kJ/mol above the start
C 0.57 1.07 0.67
N 0.49 -0.14 1.28
C 0.47 -1.20 0.50
N 1.15 -2.28 0.50
C -0.83 1.39 -0.34
C -1.07 0.13 -0.91
C -0.75 -1.08 -0.63
H 0.54 1.90 1.36
H 1.35 1.17 -0.08
H 0.76 -2.96 -0.15
H -1.63 1.72 0.32
H -0.49 2.18 -1.00
H -1.10 -2.04 -0.96

Product (Å), 12 kJ/mol from the start
C 1.81 0.63 1.32
N 0.62 0.22 1.18
C 0.44 -0.90 0.32
N 1.19 -1.92 0.45
C -2.19 1.35 -0.86
C -1.42 0.30 -0.74
C -0.67 -0.77 -0.63
H 1.99 1.45 2.01
H 2.65 0.18 0.79
H 0.91 -2.64 -0.21
H -3.09 1.45 -0.27
H -1.92 2.15 -1.53
H -0.85 -1.62 -1.28

Changing bonds at start, saddle and product (Å; atoms numbered as listed): C1–C5 1.53, 1.75, 4.61; C3–C7 3.64, 1.67, 1.47


CC1=CCC1N(C)C(N)=O → CC1=CCC1N(C)C(=N)O ([1,3] hydrogen shift)

Start (Å)
C 0.32 2.55 -0.35
C 0.91 1.35 0.28
C 1.68 1.10 1.35
C 1.69 -0.40 1.15
C 0.87 -0.11 -0.14
N -0.43 -0.73 -0.28
C -1.38 -0.61 0.81
C -0.71 -1.45 -1.41
N -1.96 -2.04 -1.43
O 0.05 -1.53 -2.36
H 0.57 3.46 0.19
H 0.66 2.66 -1.38
H -0.77 2.47 -0.39
H 2.16 1.75 2.08
H 1.14 -0.97 1.90
H 2.66 -0.87 1.00
H 1.41 -0.32 -1.06
H -1.47 -1.53 1.39
H -2.36 -0.31 0.44
H -1.02 0.17 1.49
H -2.04 -2.70 -2.18
H -2.36 -2.35 -0.56

Saddle point (Å), 189 kJ/mol above the start
C 0.32 2.53 -0.39
C 0.91 1.33 0.25
C 1.73 1.09 1.29
C 1.70 -0.41 1.12
C 0.82 -0.13 -0.14
N -0.50 -0.72 -0.18
C -1.38 -0.61 0.96
C -0.88 -1.46 -1.23
N -2.00 -2.13 -1.43
O -0.16 -1.62 -2.30
H 0.59 3.44 0.15
H 0.65 2.63 -1.42
H -0.77 2.46 -0.41
H 2.25 1.74 1.98
H 1.18 -0.96 1.91
H 2.66 -0.91 0.92
H 1.31 -0.38 -1.08
H -1.42 -1.53 1.54
H -2.39 -0.35 0.63
H -1.02 0.19 1.60
H -1.25 -2.31 -2.50
H -2.71 -2.29 -0.73

Product (Å), 63 kJ/mol from the start
C 0.25 2.56 -0.33
C 0.86 1.34 0.24
C 1.71 1.05 1.24
C 1.66 -0.44 1.03
C 0.75 -0.11 -0.20
N -0.58 -0.68 -0.24
C -1.43 -0.53 0.92
C -0.96 -1.60 -1.17
N -2.02 -2.32 -1.21
O -0.07 -1.72 -2.19
H 0.55 3.45 0.22
H 0.54 2.69 -1.37
H -0.84 2.49 -0.31
H 2.26 1.67 1.94
H 1.15 -1.01 1.81
H 2.60 -0.94 0.80
H 1.23 -0.31 -1.15
H -1.51 -1.46 1.49
H -2.43 -0.21 0.63
H -1.00 0.24 1.56
H -0.47 -2.38 -2.77
H -2.61 -2.17 -0.40

Changing bonds at start, saddle and product (Å; atoms numbered as listed): N9–H21 1.01, 1.32, 2.20; O10–H21 2.40, 1.30, 0.96